Computed barriers and reaction energies (gas phase, no zero-point energy; products apart; closed-shell steps only; from a machine-learned potential, ±0.7 kcal/mol)

reactant: C[C@@H](O)S[C@@H](P)[C@:1]1([OH:2])CN[S:3]1
product: C[C@@H](O)S[C@@H](P)[C:1](CN[SH:3])=[O:2]
bonds: broken C1–S3, O2–H4; formed S3–H4
reaction energy: -6.9 kcal/mol
barrier: 40.3 kcal/mol

reactant: C[C@@H:1]([OH:2])[S:3][C@@H](P)[C@]1(O)CNS1
product: C[CH:1]=[O:2].O[C@@]1([C@H](P)[SH:3])CNS1
bonds: broken C1–S3, O2–H4; formed S3–H4
reaction energy: +16.1 kcal/mol
barrier: 52.9 kcal/mol

reactant: O[C@@]1([C@H](P)[S:3][C@H:2](O)[CH3:1])CNS1
product: O[C@@]1([C@H](P)[SH:3])CNS1.O[CH:2]=[CH2:1]
bonds: broken C1–H4, C2–S3; formed S3–H4
reaction energy: +25.4 kcal/mol
barrier: 60.6 kcal/mol

reactant: CC[C:1](C)([NH2:2])[C:3](F)=[S:4]
product: CC[C:1](C)=[NH:2].F[C:3][SH:4]
bonds: broken C1–C3, N2–H5; formed S4–H5
reaction energy: +67.8 kcal/mol
barrier: 64.0 kcal/mol

reactant: CC[C:1](C(F)=S)([CH3:2])[NH2:3]
product: CC[C:1](C(F)=S)=[CH2:2].[NH3:3]
bonds: broken C1–N3, C2–H4; formed N3–H4
reaction energy: +15.3 kcal/mol
barrier: 70.7 kcal/mol

reactant: CC(N)([CH2:1]C)[C:2](F)=[S:3]
product: C[C@]1(N)[C@@H:1](C)[C@:2]1(F)[SH:3]
bonds: broken C1–H4; formed C1–C2, S3–H4
reaction energy: +18.3 kcal/mol
barrier: 76.0 kcal/mol